Calculated reactions, lowest barriers found (electronic energies, gas phase; machine-learned potential)

Reactions of SC1=C=NC(S)CCC1
  N#CC(S)CCCC=S   barrier 0.99 ± 0.03 eV   reaction energy -1.07 ± 0.03 eV
  N#CC1(S)CCC[CH-][SH+]1   barrier 1.33 ± 0.09 eV   reaction energy +0.69 ± 0.03 eV
  [S-]C1CCCC(S)=C=[NH+]1   barrier 1.70 ± 0.03 eV   reaction energy +1.25 ± 0.03 eV
  S=C1C=NC(S)CCC1   barrier 1.74 ± 0.03 eV   reaction energy -0.97 ± 0.03 eV
  [S-]C1=C=[NH+]C(S)CCC1   barrier 3.07 ± 0.03 eV   reaction energy +0.07 ± 0.03 eV

* * *

Reactions of C=CC1COCC=C1N=C
  C=C[C@@H]1COC[C@@H]2CN=C21   barrier 1.75 ± 0.03 eV   reaction energy +0.22 ± 0.03 eV
  C=CC1COC=C/C1=N\C   barrier 3.23 ± 0.03 eV   reaction energy -0.42 ± 0.03 eV
  C=CC(C)/C(=C\C=O)N=C   barrier 4.13 ± 0.09 eV   reaction energy -0.14 ± 0.03 eV